Isomers, calculated energies in kcal/mol (gas phase, no zero-point energy; best shapes found)

isomer,energy
O=C(CF)SC(F)(F)F,0.0
FCC(=S)OC(F)(F)F,1.4 ± 0.6
FC(F)(F)OC1(F)CS1,3.4 ± 0.6
F/C=C(/S)OC(F)(F)F,10.1 ± 0.6

isomer,energy
CC[C@@]1(C)NC[C@H]2C[C@]21N,0.0
CC[C@@]1(C)N2CCC[C@]21N,3.2 ± 0.7
CC/C(C)=N\C[C@H]1C[C@@H]1N,13.8 ± 0.7
C/C=C(\C)[C@]1(N)C[C@@H]1CN,14.8 ± 0.7
CC[C@@H](C)NC[C@H]1CC1=N,28.4 ± 0.7
CC[C@@]1(C)NC[C-]2C[C@]21[NH3+],75.8 ± 0.7

isomer,energy
C/C=C(/C(C)=O)C(C)Cl,0.0
CC(=O)/C(=C/Cl)C(C)C,1.9 ± 0.6
CC(C)C(=C=O)C(C)Cl,6.2 ± 0.6
C[C@@H]1C[C@@]1(C=O)[C@@H](C)Cl,10.8 ± 0.6
CC(C)[C@@]1(C=O)C[C@@H]1Cl,15.1 ± 0.6
CC(C)C1=C(O)CC1Cl,16.5 ± 0.6

isomer,energy
O=C(CO)SC(F)(F)F,0.0
OCC(=S)OC(F)(F)F,1.1 ± 0.6
OC1(OC(F)(F)F)CS1,4.0 ± 0.7
O/C=C(/S)OC(F)(F)F,6.3 ± 0.6
FC(F)(F)OC1(S)CO1,21.7 ± 0.6

isomer,energy
C=CCC(O)OC,0.0
COC(O)C1CC1,7.7 ± 0.3
COC/C=C/CO,11.9 ± 0.3
CO[C@@H]1C[C@H]1CO,17.1 ± 0.3

isomer,energy
Cc1ccc(N(C)C)s1,0.0
CC#CCC(=S)N(C)C,30.8 ± 0.6
CC#C/C=C(/[S-])[NH+](C)C,51.1 ± 0.6
CC1=C=CC(N(C)C)S1,69.5 ± 2.1

isomer,energy
CN(C)CS(=O)[O-],0.0
CN(C)/C=S(/[O-])O,38.9 ± 0.5
CN(C)/C=S(\[O-])O,39.4 ± 0.5

isomer,energy
CC(=S)S(C)(=O)=O,0.0
C=C(S)S(C)(=O)=O,1.6 ± 0.5
C=S(=O)(O)C(C)=S,47.4 ± 0.5
C=S1(=O)OC1(C)S,59.2 ± 0.5
COS(C)(=O)=C=S,68.3 ± 0.5

isomer,energy
CC(=O)C(O)Br,0.0
CC(O)(Br)C=O,2.6 ± 0.4
C[C@@]1(O)O[C@H]1Br,22.5 ± 0.4

isomer,energy
Cc1ccc(F)s1,0.0
CC#CCC(F)=S,37.0 ± 0.5
CC#C/C=C(/F)S,41.0 ± 0.5
CC#C/C=C(\F)S,43.4 ± 0.5
CC1=CC1C(F)=S,50.1 ± 0.5
C=C=C1CC1(F)S,65.7 ± 0.5
CC1=C=CC(F)S1,68.6 ± 0.5